Isomers by computed energy, eV (electronic energies, gas phase; best shapes found; from a machine-learned potential)

CCC/C(C)=C\C(=O)F  0.00
CC[C@@H]1OC(F)=C[C@@H]1C  0.81 ± 0.03
CC/C=C(C)\C=C(/O)F  1.01 ± 0.03
C=C(C)/C=C(/F)OCC  1.48 ± 0.03
CCCC(C)=C=C(O)F  1.87 ± 0.03

COc1ccc(/C=C/C=C/F)cc1  0.00
COc1ccc(/C=C\C=C\F)cc1  0.09 ± 0.04
COc1ccc(C=C=CCF)cc1  0.66 ± 0.04
CO[C@]12C=C[C@@]3(C=C1)C=C3[C@@H]2CF  3.62 ± 0.04

CC1=COC1C#N  0.00
C#C/N=C(/C)C=O  0.47 ± 0.02
CC1=COC=C=N1  1.36 ± 0.02
CC1=NC2=COC21  2.63 ± 0.02
CC1=NC#COC1  3.11 ± 0.02
C[C@@]12C3=CO[C@@H]1N32  3.25 ± 0.02

F[C@@]12C=C(CBr)C[C@@H]1C2  0.00
C=CCC(F)=C=CCBr  1.15 ± 0.03
FC1=C=C(CBr)CCC1  1.15 ± 0.03
F[C@@H]1C2=C(CBr)CC[C@@H]21  1.62 ± 0.03

C=C(C)/C=C/C  0.00
C=CC=C(C)C  0.03 ± 0.01
C=C[C@@H]1C[C@@H]1C  0.57 ± 0.01
C=C=CC(C)C  0.73 ± 0.01

CC1=C/C(=C\S(C)(=O)=O)C1  0.00
C=C(C)C=C=CS(C)(=O)=O  0.30 ± 0.03
C=C(C)C#CC=S(C)(=O)O  1.94 ± 0.03
CC12C=C1C=S(C)(=O)OC2  2.73 ± 0.03